Isomers, calculated energies in kcal/mol (gas phase, no zero-point energy; best shapes found)

NNC1=NCNC1 < C/C(=N/N)N1CN1 < C=C(NN)N1CN1
0.0, 41.8 ± 0.5, 53.8 ± 0.5

---

CN(C)C(=O)F < C/N=C(\F)OC < CNC1(F)CO1
0.0, 23.9 ± 0.4, 40.4 ± 0.4

---

CCC(=C=CF)C=O < CCC(C#CF)C=O < CCC1=C=C(F)OC1 < C/C=C(\C#CF)CO < C/C=C(/C#CF)CO < CCC1(C#CF)CO1
0.0, 18.5 ± 0.6, 24.1 ± 0.6, 25.0 ± 0.6, 26.9 ± 0.6, 38.5 ± 0.6

---

C=C=C(CC)CC(N)=O < C=C=C1CCOC(N)C1 < C=C=C(C)CCOC=N < C=C=C(C=C)CC(N)O < C=C=C(CC=N)CCO
0.0, 15.8 ± 0.6, 25.6 ± 0.6, 26.1 ± 0.7, 31.8 ± 0.6

---

CCC[C@H]1C=NC[C@@H](C)S1 < CCC/C=C/N=C\C(C)S < C/C=C\N=C/C(S)CCC < CCC/N=C\C(=S)CCC
0.0, 17.7 ± 0.7, 18.5 ± 0.7, 18.6 ± 0.7

---

N[C@H]1CCS[C@H]1F < C[C@H]1S[C@@H](F)[C@H]1N < CC(S)/C(N)=C/F < CC(=S)C(N)CF < CCSC(F)C=N < C=C[C@H](N)[C@H](F)S
0.0, 13.4 ± 0.5, 15.4 ± 0.5, 16.3 ± 0.5, 18.5 ± 0.5, 22.5 ± 0.5

---

C=NCC1O[SiH2]S1 < C=NCC(=S)O[SiH3] < C=NC/C=[O+]\[SiH2][S-] < C=NC/C=[S+]/[SiH2][O-]
0.0, 15.7 ± 0.5, 25.5 ± 0.5, 33.5 ± 0.5

---

CSC(=O)CC(C)=C(C)C < CCC(=S)OC(C)=C(C)C < C=C(OC(C)=C(C)C)SC
0.0, 10.1 ± 0.7, 25.9 ± 0.7

---

O=C1C=CC=CCO1 < O=C=CC/C=C\C=O < O=C=C/C=C/C1CO1 < O=C=CC=C=CCO < O=C/C=C\C=C1\CO1 < OC1=CC1/C=C1/CO1
0.0, 22.1 ± 0.3, 39.8 ± 0.3, 42.5 ± 0.3, 44.8 ± 0.3, 90.1 ± 0.3

---

C=CC=S < CC=C=S < CC#CS < CC1=CS1 < SC1=CC1
0.0, 3.1 ± 0.3, 14.6 ± 0.3, 29.0 ± 0.3, 34.2 ± 0.3